[R]CSSCC1CC1: calculated barriers for 5 substituents R (gas phase, no zero-point energy; products apart; closed-shell steps only; lowest routes found)

R = ethyl: CCCSSCC1CC1 → CCCS.S=CC1CC1

| R | barrier (kJ/mol) | reaction energy (kJ/mol) |
|---|---|---|
| ethyl | 296 ± 3 | 104 ± 3 |
| vinyl | 300 ± 9 | 106 ± 3 |
| mercapto | 304 ± 2 | 108 ± 2 |
| fluoromethyl | 306 ± 3 | 103 ± 3 |
| aminomethyl | 307 ± 3 | 102 ± 3 |